Calculated reactions and barriers (gas phase, electronic energies; relative to separate molecules; closed-shell steps only; ±0.7 kcal/mol)

reactant: C1SN1[CH:2]=[S:1].CP1C[NH:3]O1
product: CP1C[N:3]([S:1][CH2:2]N2CS2)O1
bonds: broken N3–H4; formed S1–N3, C2–H4
reaction energy: -10.4 kcal/mol
barrier: 41.2 kcal/mol